Lowest calculated barriers found (electronic energies, gas phase; relative to separate molecules; ±0.6 kcal/mol)

Start: COC(=O)/C=C\S.CS
→ COC(=O)CC(S)SC: Ea = 48.2 kcal/mol, ΔE -18.3 kcal/mol  (addition)
→ COC(=O)C(CS)SC: Ea = 55.1 kcal/mol, ΔE -17.0 kcal/mol  (addition)